Loss of formic acid, calculated (gas phase, no zero-point energy; products apart; closed-shell steps only; from a machine-learned potential, ±0.5 kcal/mol)

barrier, reaction energy in kcal/mol
N#CC(F)(OCO)C(=O)F | N#C/C(F)=C(/O)F.O=CO | 71.8 | 8.3
O=COC1CN1 | C1=NC1.O=CO | 37.0 | 22.3
C=C1CCOCC1OCO | CC1=CCOCC1.O=CO | 48.9 | -11.9
OCOC(Br)=C=NO | O=CO.ONC#CBr | 56.4 | 7.9
O=COPCF | FC=P.O=CO | 51.4 | 27.9
N#CC(F)(OCO)C(=O)F | N=C=C(F)C(=O)F.O=CO | 60.7 | 11.6